Isomers, calculated energies in kcal/mol (gas phase, no zero-point energy; best shapes found; machine-learned potential, ±0.3 kcal/mol)

isomer,energy
C[SiH2]N=C=O,0.0
O=C=NC[SiH3],43.9
O=CN1C[SiH2]1,55.8
O=C1CN1[SiH3],61.0
[SiH3]OC1=NC1,64.5
O=C/N=C/[SiH3],64.6